Calculated reaction energies (gas phase, electronic energies; reactants and products apart; closed-shell steps only; ±0.6 kcal/mol)

CB/[CH:1]=C(\C)[C:2](C)(C)[SiH3:3]>>CB[CH:1](C(C)=[C:2](C)C)[SiH3:3]
broken C2–Si3; formed C1–Si3
ΔE -1.7 kcal/mol

CB/[CH:1]=[C:2](\C)C(C)(C)[SiH3:3]>>CB[C@H:1]1[C@H:2](C)C(C)(C)[SiH2:3]1
broken Si3–H4; formed C1–Si3, C2–H4
ΔE -8.0 kcal/mol

CB/C=C(\C)[C:1](C)([CH3:2])[SiH3:3]>>CB/C=C(\C)[CH:1](C)[CH2:2][SiH3:3]
broken C1–Si3, C2–H4; formed C1–H4, C2–Si3
ΔE -0.7 kcal/mol

* * *

CSCC(O)[SH:1].O=BN=[C:3]=[CH2:2]>>CSCC(O)[S:1]/[C:3](=N\B=O)[CH3:2]
broken S1–H4; formed S1–C3, H4–C2
ΔE -31.6 kcal/mol

* * *

N=CC[C:4]#[N:3].S=CC/[CH:2]=C/[PH2:1]>>N=CC/[CH:4]=[N:3]/[CH:2](C=[PH:1])CC=S
broken P1–H5; formed C2–N3, H5–C4
ΔE -0.9 kcal/mol

N=CC[C:4]#[N:3].S=CC/[CH:2]=C/[PH2:1]>>N=CC[C:4]([CH:2](C=[PH:1])CC=S)=[NH:3]
broken P1–H5; formed C2–C4, H5–N3
ΔE -9.6 kcal/mol

N=CC[C:4]#[N:3].P/[CH:1]=C/[CH2:2]C=S>>N=CC[C:4]([CH:1](P)/C=[CH:2]/C=S)=[NH:3]
broken C2–H5; formed C1–C4, H5–N3
ΔE -12.3 kcal/mol

* * *

BrC1=[C:2]2[CH-][S+]12.C=C(CN=O)[OH:1]>>C=C(CN=O)[OH+:1][C:2]12[CH-][S+]1[C-]2Br
formed O1–C2
ΔE -10.7 kcal/mol

* * *

C[C:1]1(OCO)[CH2:2][S:3]1>>C[CH:1](OCO)[CH:2]=[S:3]
broken C1–S3, C2–H4; formed C1–H4
ΔE 4.3 kcal/mol

OCO[C:2]1([CH3:1])C[S:3]1>>OCO[C:2](C[SH:3])=[CH2:1]
broken C1–H4, C2–S3; formed S3–H4
ΔE 2.8 kcal/mol

C[C:1]1(OCO)[CH2:2][S:3]1>>C/[C:1](OCO)=[CH:2]\[SH:3]
broken C1–S3, C2–H4; formed S3–H4
ΔE 2.6 kcal/mol

CC1([O:1][CH2:2][OH:3])CS1>>CC1([OH:1])CS1.[CH2:2]=[O:3]
broken O1–C2, O3–H4; formed O1–H4
ΔE 16.0 kcal/mol

C[C:1]1(OCO)C[S:2]1>>C/[C:1](C[S-:2])=[O+]\CO
broken C1–S2
ΔE 46.8 kcal/mol

* * *

CC[C:2](=[CH2:1])/[C:3](=C\[CH2:4]C)CC>>CC[C@H:2]1[CH2:1][C@@:3]1(/C=[CH:4]\C)CC
broken C4–H5; formed C1–C3, C2–H5
ΔE 7.0 kcal/mol

CCC(/C(CC)=[CH:2]\[CH2:3]C)=[CH2:1]>>CCC1=C(CC)[CH2:2][CH:3](C)[CH2:1]1
broken C3–H4; formed C1–C3, C2–H4
ΔE -19.5 kcal/mol